Calculated relative energies of isomers, kJ/mol (gas phase, electronic energies; best shapes found; from a machine-learned potential)

| isomer | energy |
|---|---|
| CO[C@@]1(N(C)C)CC[C@@H](C)O1 | 0 |
| COC1(N(C)C)CCCCO1 | 7 ± 3 |
| C=CCCC(O)(OC)N(C)C | 65 ± 3 |

| isomer | energy |
|---|---|
| C[SiH](F)CC(N)=O | 0 |
| C[SiH2]C(F)C(N)=O | 248 ± 2 |
| C[SiH2]O/C(N)=C/F | 260 ± 2 |
| C[SiH2]C(F)C(=N)O | 303 ± 2 |
| C[SiH2]/C(F)=C(/N)O | 338 ± 2 |

| isomer | energy |
|---|---|
| C/C(OC(=O)N=C=O)=C(\F)Br | 0 |
| C[C@]12OC1=NC(=O)O[C@]2(F)Br | 190 ± 3 |
| C[C@@]12OC(=NC1=O)O[C@]2(F)Br | 292 ± 3 |

| isomer | energy |
|---|---|
| CSSC(=O)C1CC1 | 0 |
| CSSC(O)=C1CC1 | 122 ± 2 |
| CSSC1(O)[C@@H]2C[C@H]21 | 162 ± 2 |

| isomer | energy |
|---|---|
| COC(O)(CB(O)O)C(C)=O | 0 |
| COC(O)(CC=O)CB(O)O | 30 ± 3 |
| CO[C@@]1(O)C[C@H]1COB(O)O | 31 ± 3 |
| CO[C@@](O)(CB(O)O)[C@@H]1CO1 | 124 ± 3 |

| isomer | energy |
|---|---|
| COCC(O)(OC)C(C)=O | 0 |
| C=C(O)C(O)(COC)OC | 44 ± 2 |
| COC[C@@]1(OC)O[C@@]1(C)O | 74 ± 2 |

| isomer | energy |
|---|---|
| BC(=C)C(C)(C)O | 0 |
| BCC(C)(O)C=C | 24 ± 2 |
| CC(C)(O)C1BC1 | 53 ± 2 |

| isomer | energy |
|---|---|
| C[C@@H](N)[C@@H](N)C=O | 0 |
| CC(N)/C(N)=C\O | 22 ± 2 |
| C[C@H]1N[C@@H](O)[C@@H]1N | 47 ± 2 |

| isomer | energy |
|---|---|
| N#C/C=C/CCO | 0 |
| C=CC(O)CC#N | 0 |
| N#CC/C=C/CO | 8 ± 2 |
| N#CCC1CCO1 | 37 ± 2 |
| [C-]#[N+]C1CCOC1 | 65 ± 2 |
| N=C=CC1CCO1 | 148 ± 2 |

| isomer | energy |
|---|---|
| COc1ccc(C(O)(C[SiH3])OC)cc1 | 0 |
| COC1=C[C@@H]2[SiH2]C[C@](O)(OC)C2=CC1 | 64 ± 4 |
| COC1=CCC2=C[C@@H]1[SiH2]C[C@@]2(O)OC | 180 ± 4 |